Computed reactions and barriers (gas phase, no zero-point energy; products apart; from a machine-learned potential)

CC(=O)C(C=[CH2:1])=[C:2]=S → CC(=O)C1=C[CH2:1][C:2]1=S (ring closure (ring of 4)): formed C1–C2; Ea = 1.42 ± 0.02 eV   ΔE = 0.25 ± 0.02 eV

CC(C([CH:2]=[CH2:1])=[C:3]=S)=[O:4] → CC1=C2[CH:2]([CH2:1][O:4]1)[C:3]2=S (rearrangement): formed C1–O4, C2–C3; Ea = 2.57 ± 0.02 eV   ΔE = 1.99 ± 0.02 eV

C=CC(C([CH3:2])=[O:3])=[C:1]=S → C=C/C(=C1/[CH2:2][O:3]1)[CH:1]=S (rearrangement): broken C2–H4; formed C1–H4, C2–O3; Ea = 2.58 ± 0.03 eV   ΔE = 1.45 ± 0.02 eV

C=C[C:1](=C=[S:2])[C:3](=O)[CH3:4] → C=C[C:1]#C[SH:2].O=[C:3]=[CH2:4] (loss of ketene): broken C1–C3, C4–H5; formed S2–H5; Ea = 2.71 ± 0.02 eV   ΔE = 2.02 ± 0.02 eV

C=CC(=C=S)C([CH3:1])=[O:2] → C=CC(=C=S)C(=[CH2:1])[OH:2] ([1,3] hydrogen shift): broken C1–H3; formed O2–H3; Ea = 2.96 ± 0.02 eV   ΔE = 0.73 ± 0.02 eV

---

C[NH:1]c1c([OH:2])ccoc1=[O:3] → C[NH:1]c1c([OH:3])occc1=[O:2] (rearrangement): broken N1–H4, O2–H5; formed N1–H5, O3–H4; Ea = 2.10 ± 0.03 eV   ΔE = 0.37 ± 0.03 eV

CNc1c([OH:1])[cH:2]c[o:3][c:4]1=O → CNC(C(=[O:1])[CH2:2]C=[O:3])=[C:4]=O (rearrangement): broken O1–H5, O3–C4; formed C2–H5; Ea = 3.65 ± 0.03 eV   ΔE = 1.31 ± 0.03 eV

CNc1c(O)c[cH:1][o:2]c1=O → CNc1c(O)c[c-:1][oH+:2]c1=O ([1,2] hydrogen shift): broken C1–H3; formed O2–H3; Ea = 4.20 ± 0.03 eV   ΔE = 3.30 ± 0.03 eV

---

C[C@H]1C[C@@H]1[O:1][CH2:2][OH:3] → C[C@H]1C[C@@H]1[OH:1].[CH2:2]=[O:3] (loss of formaldehyde): broken O1–C2, O3–H4; formed O1–H4; Ea = 2.07 ± 0.01 eV   ΔE = 0.72 ± 0.01 eV

C[C@H:1]1[CH2:2][C@@H:3]1OCO → C[CH2:1][C:3](OCO)=[CH2:2] (rearrangement): broken C1–C2, C3–H4; formed C1–H4; Ea = 2.99 ± 0.01 eV   ΔE = -0.55 ± 0.01 eV

---

C[C:1]1(C)C(O)=C(F)[C:2]1(C)C → C[C:1](C)=C(O)C(F)=[C:2](C)C (ring opening): broken C1–C2; Ea = 1.47 ± 0.03 eV   ΔE = -0.42 ± 0.03 eV

CC1(C)[C:1](C)(C)[C:2]([OH:3])=[C:4]1[F:5] → CC1(C)[C:1](C)(C)[C:4]1=[C:2]=[O:3].[FH:5] (loss of hydrogen fluoride): broken C1–C2, O3–H6, C4–F5; formed C1–C4, F5–H6; Ea = 2.91 ± 0.03 eV   ΔE = 0.58 ± 0.03 eV

CC1(C)C(F)=[C:2]([OH:3])[C:1]1(C)C → CC(C)(C(F)=[C:2]=[O:3])[CH:1](C)C (rearrangement): broken C1–C2, O3–H4; formed C1–H4; Ea = 3.41 ± 0.03 eV   ΔE = 0.16 ± 0.03 eV

C[C:1]1(C)C([OH:2])=C(F)[C:3]1(C)C → C[CH:1](C)C(C(F)=[C:3](C)C)=[O:2] (rearrangement): broken C1–C3, O2–H4; formed C1–H4; Ea = 4.21 ± 0.09 eV   ΔE = -0.81 ± 0.03 eV